Loss of carbon monoxide, calculated (gas phase, no zero-point energy; products apart; closed-shell steps only; ±0.5 kcal/mol)

(barrier, reaction energy; kcal/mol)
- NP1=[NH+]C(=O)[SiH2]C=1[O-] → O=C1N[P-][NH2+][SiH2]1.[C-]#[O+]: 29.4, 30.7
- N/C(=C/F)OC=O → N/C(O)=C/F.[C-]#[O+]: 61.4, 4.8
- O=C(F)P1CCCS1 → FP1CCCS1.[C-]#[O+]: 43.8, -11.6
- C#CC(C#N)C=O → C#CC=C=N.[C-]#[O+]: 47.5, 15.7
- C#CC(C#N)C=O → C=C=CC#N.[C-]#[O+]: 39.6, -9.1
- O=C1CCCCC1=O → O=C1CCCC1.[C-]#[O+]: 58.3, -0.1
- C[SiH](CO)C(=O)N=C=O → C[SiH](CO)N=C=O.[C-]#[O+]: 24.8, -23.3
- N#CC#CCC=O → C=C=CC#N.[C-]#[O+]: 45.3, -1.2